Computed activation energies (gas phase, no zero-point energy; relative to separate molecules; closed-shell steps only)

# CC(=O)/C=C/C=O.c1cc[nH]c1
→ CC(=O)[C@H]1[C@H](C=O)[C@@H]2C=C[C@H]1N2: barrier 0.62 ± 0.04 eV
→ CC1=C[C@H](C=O)[C@@H]2NC=C[C@@H]2O1: barrier 0.91 ± 0.04 eV
→ C[C@](O)(/C=C/C=O)[C@H]1C=CN=C1: barrier 1.74 ± 0.04 eV
→ C=C(/C=C/C=O)OC1CC=CN1: barrier 1.84 ± 0.04 eV
→ CC(=O)/C=C/C(=O)C1C=CCN1: barrier 2.25 ± 0.04 eV
→ C/C(=C/CC=O)Oc1cc[nH]c1: barrier 2.64 ± 0.09 eV
→ CC(=O)/C(=C/C=O)C1C=CCN1: barrier 2.67 ± 0.04 eV

---

# C1=CCC=C1.O=C/C=C/C1CC1
→ O=C[C@H]1[C@H](C2CC2)[C@@H]2C=C[C@H]1C2: barrier 0.65 ± 0.02 eV
→ O=CC(CC1CC1)C1C=CC=C1: barrier 1.35 ± 0.02 eV
→ O=CCC(C1C=CC=C1)C1CC1: barrier 1.38 ± 0.02 eV
→ O=C[C@H](C=C1CC1)[C@H]1C=CCC1: barrier 1.81 ± 0.02 eV
→ C(=COC1CC=CC1)=CC1CC1: barrier 2.44 ± 0.02 eV

---

# C=COC.NCC1CO1
→ COCCNCC1CO1: barrier 4.00 ± 0.03 eV

---

# F.O=C/C=C/CCO
→ O/C=C\C(F)CCO: barrier 0.95 ± 0.03 eV
→ OCC/C=C/C(O)F: barrier 1.52 ± 0.02 eV
→ O=CCC(F)CCO: barrier 2.07 ± 0.02 eV
→ O=CC(F)CCCO: barrier 2.46 ± 0.02 eV

---

# CC#COP.OCC1=NOC1
→ C/C=C(\OP)N1OC/C1=C\O: barrier 1.62 ± 0.03 eV
→ C/C=C(\OP)OCC1=NOC1: barrier 2.00 ± 0.03 eV

---

# C=C(C)C(O)C(=C)C
→ C[C@]12CC[C@@]1(C)[C@H]2O: barrier 2.50 ± 0.01 eV
→ C=C(C)C1OC1(C)C: barrier 2.83 ± 0.01 eV
→ C=C(C)C(C)(C)C=O: barrier 3.02 ± 0.02 eV
→ C=C(C)C=O.C=CC: barrier 3.44 ± 0.09 eV
→ CC1=CC(C)(C)C1O: barrier 4.32 ± 0.01 eV